Calculated reactions and barriers (gas phase, electronic energies; ±0.4 kcal/mol)

C=CC(=C)C1=C(C)[O:1][CH2:2]1>>C=CC(=C)C(C(C)=[O:1])=[CH2:2]
broken O1–C2
barrier 27.3 kcal/mol; energy change -22.1 kcal/mol

C=CC(C1=C([CH3:2])OC1)=[CH2:1]>>C=C/C(=C1\COC1=[CH2:2])[CH3:1]
broken C2–H3; formed C1–H3
barrier 40.3 kcal/mol; energy change -3.7 kcal/mol